Calculated barriers (gas phase, no zero-point energy; relative to separate molecules; from a machine-learned potential)

product, barrier (kcal/mol)

**N[Si@@H]1S[C@H]2N=C21**
[C-]#[N+][C@@H]1S[Si@H]1N	5.1 ± 0.5
N[Si@@H]1S[C@]12C=N2	19.6 ± 0.4
[NH2+]=[SiH]C1=NC1[S-]	39.0 ± 2.1
[NH2+]=[Si-]SC1[C]N1	59.2 ± 0.6

---

**BC(C)(CC=N)OC**
[BH3-]C/C(CC=N)=[O+]/C	19.9 ± 0.6
BC(C)(/C=C/N)OC	65.7 ± 0.6

---

**O=NC(=O)[C@@]1(F)B2C[C@@H]21**
C=C/B=C(/F)C(=O)N=O	12.3 ± 2.1

---

**CON1CC1=S.N/N=C/COCl**
CON1C[C@@]1([S-])[C@@H](COCl)N=[NH2+]	8.4 ± 0.8